[R]CC(=O)C=C with dimethylborane (addition): calculated barriers for 5 substituents R (gas phase, electronic energies; relative to separate molecules; lowest routes found; ±0.8 kcal/mol)

R = formyl: C=CC(=O)CC=O.CBC → CB(C)CCC(=O)CC=O

barrier, reaction energy (kcal/mol)
cyclopropyl: 3.5, -36.0
H: 3.9, -34.3
oxiranyl: 4.0, -36.1
methylsulfinyl: 5.7, -35.6
formyl: 6.6, -32.1